Calculated reactions (electronic energies, gas phase; products apart, ions in contact; closed-shell steps only; from a machine-learned potential)

CCC1=NC[CH:1]=C([OH:2])C1 → CCC1=NC[CH2:1]C(=[O:2])C1 ([1,3] hydrogen shift): broken O2–H3; formed C1–H3; energy change -8.4 ± 0.6 kcal/mol; barrier 61.7 ± 0.6 kcal/mol

CCC1=NCC=[C:1]([OH:2])[CH2:3]1 → CCC1=NCC=[C:1]=[CH:3]1.[OH2:2] (loss of water): broken C1–O2, C3–H4; formed O2–H4; energy change 58.1 ± 0.6 kcal/mol; barrier 86.1 ± 0.6 kcal/mol

C[CH2:1]C1=[N:2]C[CH:3]=[C:4](O)C1 → C/[CH:1]=C1\C[C@H:4](O)[C@@H:3]2C[N:2]12 (rearrangement): broken C1–H5; formed N2–C3, C4–H5; energy change 26.6 ± 0.6 kcal/mol; barrier 88.7 ± 0.6 kcal/mol

CCC1=NCC=[C:1]([OH:2])[CH2:3]1 → CC/C(=N/CC=[C:1]=[O:2])[CH3:3] (rearrangement): broken C1–C3, O2–H4; formed C3–H4; energy change 17.5 ± 0.6 kcal/mol; barrier 91.4 ± 0.6 kcal/mol

NS[N:1]([OH:2])[C:3]1=C(N)[CH2:4]1 → NS[N+:1]#[C:3]C(N)=[CH2:4].[OH-:2] (loss of hydroxide): broken N1–O2, C3–C4; energy change -5.9 ± 0.6 kcal/mol; barrier 18.0 ± 0.6 kcal/mol

NC1=C([N:2](O)[S:1]N)C1 → N[S-:1].[NH2+]=C1C/C1=[N:2]/O (dissociation): broken S1–N2; energy change 23.4 ± 2.1 kcal/mol; barrier 28.5 ± 2.1 kcal/mol

NS[N:1](C1=C([NH2:3])C1)[OH:2] → NS/[N:1]=C1/CC1=[NH:3].[OH2:2] (loss of water): broken N1–O2, N3–H4; formed O2–H4; energy change -31.4 ± 0.6 kcal/mol; barrier 29.2 ± 0.6 kcal/mol

NSN(O)[C:1]1=C(N)[CH2:2]1 → NSN(O)[C:1]C(N)=[CH2:2] (ring opening): broken C1–C2; energy change -4.7 ± 0.6 kcal/mol; barrier 32.6 ± 0.6 kcal/mol